Isomers, calculated energies in kJ/mol (electronic energies, gas phase; best shapes found; ±4 kJ/mol)

C[O+]=C1C=CC(=C(C)CBr)C=C1  0
C[O+]=C1C=CC2(C=C1)CC2(C)Br  60
C[O+]=C1C=CC2(C=C1)CC(Br)C2  83
COC12C=C[C+](C=C1)CC2(C)Br  338